Computed barriers and reaction energies (gas phase, electronic energies; reactants and products apart; machine-learned potential, ±0.6 kcal/mol)

reactant: C=C(N=[CH2:2])N(N)C=[CH2:1]
product: C=C1[N-][CH2:2][CH2:1]C=[N+]1N
bonds: formed C1–C2
barrier: 30.0 kcal/mol
reaction energy: 18.3 kcal/mol

reactant: C=[C:3](N=[CH2:4])[N:2](N)C=[CH2:1]
product: C=[C:3]=N[CH2:4][CH2:1]/C=[N:2]\N
bonds: broken N2–C3; formed C1–C4
barrier: 36.6 kcal/mol
reaction energy: -4.1 kcal/mol

reactant: C=[CH:1][N:2](N)[C:3](=C)N=[CH2:4]
product: C=[C:1]=[N:2]N.C=[C:3]=N[CH3:4]
bonds: broken C1–H5, N2–C3; formed C4–H5
barrier: 66.4 kcal/mol
reaction energy: 33.0 kcal/mol

* * *

reactant: CCC1C[NH:1]1.[PH2]#[N+]/C=[CH:2]/[S-]
product: CCC1C[NH+:1]1[CH:2]([S-])/C=N/P
bonds: formed N1–C2
barrier: 6.5 kcal/mol
reaction energy: -6.8 kcal/mol